[R]CC=O with phosphaethene (addition): calculated barriers against R (electronic energies, gas phase; relative to separate molecules; lowest routes found; ±0.5 kcal/mol)

R = carboxy: C=P.O=CCC(=O)O → C=PC(O)CC(=O)O

| R | barrier (kcal/mol) | reaction energy (kcal/mol) |
|---|---|---|
| fluoro | 33.5 | -18.7 |
| amino | 35.0 | -16.9 |
| carboxy | 34.3 | -17.2 |
| methoxymethyl | 36.5 | -17.0 |
| hydroxy | 37.9 | -15.2 |
| fluoromethyl | 34.5 | -15.9 |